Calculated reaction energies (gas phase, no zero-point energy; relative to separate molecules; products apart, ions in contact; closed-shell steps only)

reaction, reaction energy (kJ/mol)
C/C=N\N/C=C(\Br)SCN -> C/C=N\NCC(=S)Br.C=N | +123 ± 3
C/C=N\N/C=C(\Br)SCN -> C/C=N\N/C=C(/[S-])Br.C=[NH2+] | +260 ± 3
C/C=N\N/C=C(\Br)SCN -> C.[CH]/N=N/C=C(\Br)SCN | +199 ± 3
C=CCPOCO -> C=CCPO.C=O | +56 ± 2
C=CCPOCO -> OCOP1CCC1 | -32 ± 2
C=C1NC1SC.CSCCN=S -> CSCCNSCC1=NC1SC | -174 ± 4
C=C1NC1SC.CSCCN=S -> CSC/C=N/SC[C@@H]1N[C@@H]1SC | -221 ± 4
C=C1NC1SC.CSCCN=S -> CSCCNSCC1=C(SC)N1 | -45 ± 4
C=C1NC1SC.CSCCN=S -> C=C1C(SC)N1SNCCSC | -124 ± 4
CCO/C(=N\N)NC -> C=C.CNC(=O)NN | -5 ± 2
CCO/C(=N\N)NC -> CCO/C(=N\C)NN | +6 ± 2
CCO/C(=N\N)NC -> CCO.CN=C=NN | +121 ± 2
CCO/C(=N\N)NC -> C=C.CN/C(O)=N/N | +40 ± 2
COC1NCON1 -> C1=NOCN1.CO | +36 ± 2
COC1NCON1 -> C1=NCON1.CO | +55 ± 2
COC1NCON1 -> CO/C=N\CON | +36 ± 2
COC1NCON1 -> C=NC(NO)OC | +49 ± 2
CN/N=C(\C)N -> CNNC(C)=N | +1 ± 2
CN/N=C(\C)N -> C=C([NH3+])[N-]NC | +221 ± 2
CN/N=C(\C)N -> C.CNN=C=N | +112 ± 2